Substituent effects on [R]c1ccco1 with methyl vinyl ether (addition), computed (gas phase, electronic energies; relative to separate molecules; closed-shell steps only; lowest routes found; machine-learned potential)

R = dihydroxyboryl: C=COC.OB(O)c1ccco1 → C=COC[C@H]1C=C[C@H](B(O)O)O1

barrier, reaction energy (kcal/mol)
- H  68.1 ± 0.4  -4.9 ± 0.4
- cyano  68.2 ± 0.8  -3.0 ± 0.8
- dihydroxyboryl  77.9 ± 0.8  +0.7 ± 0.8
- chloromethyl  68.7 ± 0.8  -5.9 ± 0.8
- dimethylamino  66.6 ± 0.8  -5.0 ± 0.8